Isomers, calculated energies in kcal/mol (gas phase, electronic energies; best shapes found; from a machine-learned potential, ±0.5 kcal/mol)

isomer,energy
CC(=[NH2+])CC=O,0
CC(=[NH2+])C(C)=O,4
CC(=[NH2+])C1CO1,23
C=C(N)C1C[OH+]1,60